Calculated barriers (electronic energies, gas phase; relative to separate molecules; closed-shell steps only; ±0.8 kcal/mol)

CNC(C)/C(O)=N\C#N
- CNC(C)C(=O)NC#N: activation energy 36.5 kcal/mol

* * *

N=C=NCF.c1ccoc1
- FC/N=C1/N[C@H]2C=C[C@@H]1O2: activation energy 33.4 kcal/mol
- N=C(/N=C\F)C1CC=CO1: activation energy 37.8 kcal/mol
- N#CN(CF)C1C=CCO1: activation energy 39.0 kcal/mol
- FCN=C=NC1CC=CO1: activation energy 47.4 kcal/mol

* * *

CCC(C)(N)N(C)CF
- C=NCF.CC[C-](C)[NH3+]: activation energy 86.1 kcal/mol
- C.CCC(=N)N(C)CF: activation energy 87.6 kcal/mol
- CC.CC(=N)N(C)CF: activation energy 91.5 kcal/mol

* * *

N=C=NCC=O.c1ccncc1
- N#CNCC=O.c1ccncc1: activation energy 16.4 kcal/mol
- N#CN(CC=O)C1C=CN=CC1: activation energy 47.4 kcal/mol
- N#CN(CC=O)C1C=NC=CC1: activation energy 51.1 kcal/mol

* * *

C=C(SSNC)C(C)C
- C/N=S1\SC1(C)C(C)C: activation energy 35.2 kcal/mol
- C/[NH+]=C(\CS[S-])C(C)C: activation energy 61.0 kcal/mol
- CC(C)C1(C)SSN1C: activation energy 74.8 kcal/mol

* * *

C=COC.CC1=CC(=O)NC1=O
- COC(C)OC1=NC(=O)C(C)=C1: activation energy 33.5 kcal/mol
- C=C1C(=O)NC(=O)[C@H]1[C@@H](C)OC: activation energy 36.7 kcal/mol
- C=COC.CC1=CC(O)=NC1=O: activation energy 42.7 kcal/mol
- COCCOC1=NC(=O)C=C1C: activation energy 58.3 kcal/mol
- CO[C@H]1C[C@H]2C(=O)NC(=C2C)O1: activation energy 58.5 kcal/mol
- CO[C@H]1C[C@@H]2C(=O)NC(=C2C)O1: activation energy 59.2 kcal/mol
- CO[C@H]1C[C@@]2(C)C=C(NC2=O)O1: activation energy 62.4 kcal/mol
- CO[C@H]1COC2=C(C)[C@@H]1C(=O)N2: activation energy 71.3 kcal/mol
- CO[C@H]1COC2=C(C)[C@H]1C(=O)N2: activation energy 72.2 kcal/mol

* * *

CBC.O=C1C=C(CCl)C(=O)N1
- CB(C)NC(=O)/C(=C\C=O)CCl: activation energy 16.1 kcal/mol
- CB(C)OC1=CC(CCl)C(=O)N1: activation energy 56.5 kcal/mol

* * *

C[C@H]1[C@H](O)[C@@H]1O.S=C/N=C1\CN1
- C[C@H]1[C@H](O)[C@@H]1O/C(CN)=N/C=S: activation energy 32.5 kcal/mol
- CN/C(=N/C=S)O[C@H]1[C@H](C)[C@H]1O: activation energy 63.6 kcal/mol